Computed activation energies (gas phase, no zero-point energy; relative to the pair in contact; ±3 kJ/mol)

Start: C=C(Cl)CC=O.[O-]C(F)(F)F
→ FC(F)(F)OC1C[C-](Cl)CO1: Ea = 196 kJ/mol

---

Start: C=[N+]([O-])[O-].COC(=O)OC
→ COC([O-])(C[N+](=O)[O-])OC: Ea = 47 kJ/mol  (addition)
→ C=[N+]([O-])OC.COC(=O)[O-]: Ea = 67 kJ/mol  (substitution at carbon)
→ CC[N+](=O)[O-].COC(=O)[O-]: Ea = 190 kJ/mol  (substitution at carbon)
→ COC(O)(O)OC.[C-]#[N+][O-]: Ea = 273 kJ/mol

---

Start: Fc1ccc(C2=[C-]C2)cc1.O
→ OC1C[C-]1c1ccc(F)cc1: Ea = 81 kJ/mol  (addition)
→ [CH-]=C(CO)c1ccc(F)cc1: Ea = 215 kJ/mol
→ OC1CC(F)=CC=C1C1=[C-]C1: Ea = 344 kJ/mol  (addition)

---

Start: CO/C([O-])=C(\C)Cl.O
→ C=CC(=O)OC.O.[Cl-]: Ea = 109 kJ/mol  (loss of chloride)